Isomers, calculated energies in kcal/mol (electronic energies, gas phase; best shapes found; ±0.4 kcal/mol)

N#CCN=C=O < N#CCOC#N < C=C=NN=C=O
0.0, 29.5, 50.3